Computed reactions and their energies (gas phase, no zero-point energy; relative to separate molecules; ±0.7 kcal/mol)

product, reaction energy (kcal/mol)

**O=C/C=C/O.O[C@@H]1N[C@@H]1F**
O=CC[C@@H](O)O[C@@H]1N[C@@H]1F	-13.1  (addition)